Isomers by computed energy, kcal/mol (electronic energies, gas phase; best shapes found; from a machine-learned potential, ±0.6 kcal/mol)

| isomer | energy |
|---|---|
| C=CC1CNC(=N)S1 | 0.0 |
| NC/C=C/CN=C=S | 11.2 |
| C=CC(CN)SC#N | 13.7 |
| NC[C@@H]1C[C@H]1N=C=S | 16.6 |